Calculated reaction energies (electronic energies, gas phase; products apart; closed-shell steps only)

C=C(S)C(S)C=C=NN

| product | reaction energy (kcal/mol) |
|---|---|
| N[N-]C1=CC(S)C(=[SH+])C1 | 10.4 ± 2.1 |
| C=C1S/C(=N\N)CC1S | -38.1 ± 0.6 |
| C=C(S)C([S-])CC#[N+]N | 37.5 ± 2.1 |
| C[C@@]1(S)S[C@H]1C=C=NN | -3.5 ± 0.6 |
| CC(=S)C(S)C=C=NN | -3.7 ± 0.6 |

NCC(N=O)C(=S)CCl

| product | reaction energy (kcal/mol) |
|---|---|
| C=N.O/N=C/C(=S)CCl | 4.9 ± 0.6 |
| N/C=C/C(=S)CCl.N=O | 12.3 ± 2.1 |
| NCC1/C(=C\Cl)SN1O | 3.7 ± 0.6 |

C=C(C)SC(F)C(=C)N

| product | reaction energy (kcal/mol) |
|---|---|
| CC(=S)CC/C(N)=C/F | -4.6 ± 0.6 |
| CC1(C)CC(=N)C(F)S1 | -22.4 ± 0.6 |
| C=C(C)SC(F)C(C)=N | -3.6 ± 0.6 |
| CC1CCC(N)=C(F)S1 | -19.3 ± 0.6 |

COCOC(C)(C)F

| product | reaction energy (kcal/mol) |
|---|---|
| C=C(C)OCOC.F | 20.8 ± 0.6 |
| C=C(C)F.COCO | 24.1 ± 0.6 |
| C=O.COC(C)(C)F | 15.5 ± 0.6 |
| CC(C)F.COC=O | -2.7 ± 0.6 |

C=CC(S)SC#N

| product | reaction energy (kcal/mol) |
|---|---|
| S=C=NC/C=C/S | -5.2 ± 0.5 |
| C=CC=S.N=C=S | 9.5 ± 0.5 |
| C=CC=S.N#CS | 18.0 ± 0.5 |
| C=C=CS.N=C=S | 26.4 ± 0.5 |
| S=C=N[C@@H]1C[C@H]1S | 1.4 ± 0.5 |
| C[C@@H]1S[C@H]1SC#N | -5.8 ± 0.5 |

C=N[C@@]1(C)CC[C@H]1F

| product | reaction energy (kcal/mol) |
|---|---|
| C#[N+][C-](C)CCCF | 22.6 ± 0.6 |

C=CCC(CC)CNC

| product | reaction energy (kcal/mol) |
|---|---|
| CC[C@@H]1C[C@@H](C)N(C)C1 | -18.3 ± 0.6 |
| C=CCC(=C)CC.CN | 15.8 ± 0.6 |
| CNCC1C=CCCC1.[H][H] | 13.2 ± 0.6 |

C=CC(O)c1ccncc1

| product | reaction energy (kcal/mol) |
|---|---|
| C=C.O=Cc1ccncc1 | 14.4 ± 0.7 |
| OC1=CC[C@@H]2C=NC=C[C@@H]12 | 19.1 ± 0.7 |
| C=CC=O.c1ccncc1 | 12.5 ± 0.7 |
| C=C/C(O)=C1/C=CN=CC1 | 21.0 ± 0.7 |
| O[C@@H]1C=C[C@@H]2C=C1CC=N2 | 63.5 ± 0.7 |

CC(O)/C=C\C(=O)O

| product | reaction energy (kcal/mol) |
|---|---|
| C[C@@H]1O[C@H]1C=C(O)O | 29.6 ± 0.3 |
| CC1C=CC(O)(O)O1 | 7.1 ± 0.3 |
| C/C(O)=C\C=C(O)O | 18.6 ± 0.3 |
| CC1C=CC(=O)O1.O | 2.3 ± 0.3 |
| C/C(O)=C\C=C=O.O | 32.4 ± 0.3 |
| C[C@@H]1O[C@H]1CC(=O)O | 10.6 ± 0.3 |
| C=CC(C)O.O=C=O | -2.6 ± 0.3 |
| CC(O)C=C=C(O)O | 43.8 ± 0.3 |

C=N/C(C)=C(/C)C(O)Br

| product | reaction energy (kcal/mol) |
|---|---|
| Br.C=N/C(C)=C(/C)C=O | 13.5 ± 0.7 |
| Br.C=NC(=C)/C(C)=C\O | 17.9 ± 0.7 |
| CC1=NC[C@@]1(C)[C@@H](O)Br | 2.6 ± 0.6 |
| C/N=C(C)\C(C)=C(\O)Br | 4.1 ± 0.6 |
| CC(=N/CO)/C(C)=C/Br | 4.8 ± 0.6 |
| C=N/C(C)=C/C.O=CBr | 18.5 ± 0.6 |

CCC(O)(CC)N=O

| product | reaction energy (kcal/mol) |
|---|---|
| CCC(=O)CC.N=O | 19.3 ± 0.6 |
| C/C=C(/CC)N=O.O | 15.4 ± 0.6 |
| C/C=C(\CC)N=O.O | 14.2 ± 0.6 |

C=CC(O)c1ccco1

| product | reaction energy (kcal/mol) |
|---|---|
| C=C=Cc1ccco1.O | 19.7 ± 0.4 |
| C=CC=O.c1ccoc1 | 13.0 ± 0.4 |
| C=CC1C=C/C(=C/O)O1 | 10.1 ± 0.4 |
| C=C=CC(=O)C(O)C=C | 24.5 ± 0.4 |
| C=C.O=Cc1ccco1 | 12.8 ± 0.4 |